Substituent effects on [R]C(O)S (loss of water), computed (gas phase, electronic energies; products apart; lowest routes found; from a machine-learned potential)

R = 2-hydroxyethyl: OCCC(O)S → O.OCCC=S

R,barrier / kcal/mol,reaction energy / kcal/mol
dimethylamino,35.0 ± 0.4,-4.3 ± 0.4
2-oxopropyl,35.9 ± 0.5,+15.4 ± 0.5
carbamoyl,35.9 ± 0.4,+14.8 ± 0.4
acetyl,36.1 ± 0.4,+15.9 ± 0.4
amino,36.2 ± 0.3,-0.9 ± 0.3
hydroxy,36.8 ± 0.3,+3.8 ± 0.3
dihydroxyboryl,37.0 ± 0.4,+12.7 ± 0.4
formyl,37.7 ± 0.4,+15.3 ± 0.3
methoxycarbonyl,37.9 ± 0.5,+16.9 ± 0.5
carboxy,38.2 ± 0.4,+15.6 ± 0.4
acetamido,38.6 ± 0.5,+4.4 ± 0.5
2-thienyl,38.7 ± 0.6,+4.8 ± 0.6
methylsulfonyl,38.9 ± 0.5,+17.4 ± 0.5
methylthio,39.1 ± 0.3,+2.4 ± 0.4
4-aminophenyl,39.4 ± 0.7,+5.5 ± 0.7
4-methoxyphenyl,39.6 ± 0.8,+6.3 ± 0.8
4-methylphenyl,40.0 ± 0.7,+7.2 ± 0.7
methoxy,40.1 ± 0.4,+3.4 ± 0.3
chloromethyl,40.2 ± 0.3,+14.8 ± 0.3
fluoromethyl,40.3 ± 0.3,+14.9 ± 0.3
oxiranyl,40.4 ± 0.4,+13.4 ± 0.4
phenyl,40.4 ± 0.6,+7.8 ± 0.6
methoxymethyl,40.7 ± 0.4,+15.4 ± 0.4
tert-butyl,40.9 ± 0.5,+12.4 ± 0.5
allyl,41.1 ± 0.4,+14.3 ± 0.4
2-furyl,41.2 ± 0.6,+5.9 ± 0.6
isopropyl,41.2 ± 0.4,+13.0 ± 0.4
2-hydroxyethyl,41.3 ± 0.4,+12.0 ± 0.4
propynyl,41.3 ± 0.4,+8.9 ± 0.4
ethyl,41.5 ± 0.3,+13.1 ± 0.3
benzyl,41.6 ± 0.7,+14.2 ± 0.7
propargyl,41.6 ± 0.4,+14.8 ± 0.4
vinyl,41.6 ± 0.4,+8.2 ± 0.3
dimethylphosphino,41.6 ± 0.4,+9.8 ± 0.4
isopropenyl,41.6 ± 0.4,+7.5 ± 0.4
trimethylsilyl,41.7 ± 0.5,+12.8 ± 0.5
ethynyl,41.8 ± 0.4,+9.7 ± 0.3
4-cyanophenyl,41.8 ± 0.8,+9.1 ± 0.8
difluoromethyl,41.8 ± 0.4,+15.8 ± 0.4
phenoxy,41.9 ± 0.7,+7.9 ± 0.7
cyclobutyl,41.9 ± 0.5,+13.4 ± 0.5
4-pyridyl,42.1 ± 0.6,+9.7 ± 0.6
methyl,42.3 ± 0.3,+13.3 ± 0.3
hydroxymethyl,42.7 ± 0.3,+13.2 ± 0.3
aminomethyl,42.7 ± 0.3,+15.3 ± 0.4
silyl,42.7 ± 0.3,+12.8 ± 0.3
trifluoromethoxy,43.1 ± 0.6,+12.4 ± 0.6
cyanomethyl,43.2 ± 0.4,+15.8 ± 0.4
bromo,43.3 ± 0.3,+12.6 ± 0.3
chloro,43.4 ± 0.3,+12.3 ± 0.3
4-(trifluoromethyl)phenyl,43.6 ± 0.9,+8.9 ± 0.9
H,43.7 ± 0.2,+15.5 ± 0.2
fluoro,43.8 ± 0.3,+14.6 ± 0.3
trifluoromethyl,44.0 ± 0.5,+16.6 ± 0.5
cyano,44.1 ± 0.4,+11.5 ± 0.4
4-chlorophenyl,44.3 ± 0.7,+7.9 ± 0.7
carboxymethyl,44.8 ± 0.5,+15.6 ± 0.5